Calculated reactions and barriers (gas phase, electronic energies; reactants and products apart; closed-shell steps only; from a machine-learned potential)

CC=[C:2]=C(C)NC=[CH2:1] → C/C=[C:2]1/[C-](C)[NH+]=C[CH2:1]1 (ring closure (ring of 5)): formed C1–C2; ΔE -10 ± 2 kJ/mol   Ea = 115 ± 2 kJ/mol

C[C:3](=C=[CH:4]C)[NH:2]C=[CH2:1] → C[C:3]#C[CH:4](C)[CH2:1]C=[NH:2] ([3,3] sigmatropic shift): broken N2–C3; formed C1–C4; ΔE -25 ± 2 kJ/mol   Ea = 161 ± 2 kJ/mol

CC=[C:2]=C(C)NC=[CH2:1] → C/C=[C:2]1\[C-](C)[NH+]=C[CH2:1]1 (ring closure (ring of 5)): formed C1–C2; ΔE 1 ± 3 kJ/mol   Ea = 254 ± 2 kJ/mol

CC=C=C(N[CH:2]=[CH2:1])[CH3:3] → CC=C=C1N[CH2:2][CH2:1][CH2:3]1 (rearrangement): broken C3–H4; formed C1–C3, C2–H4; ΔE -49 ± 2 kJ/mol   Ea = 301 ± 9 kJ/mol

C=C[NH:1]C(C)=C=[CH:2][CH3:3] → C=C/[N:1]=C(\C)C#[CH:2].[CH4:3] (loss of methane): broken N1–H4, C2–C3; formed C3–H4; ΔE 84 ± 2 kJ/mol   Ea = 354 ± 2 kJ/mol


CBC(=O)[N:3]=[NH:4].N[C:1]1=C([OH:2])CO1 → CBC(=O)[NH:3][NH:4][C:1]1(N)OCC1=[O:2] (addition): broken O2–H5; formed C1–N4, H5–N3; ΔE -250 ± 4 kJ/mol   Ea = 5 ± 4 kJ/mol


CC(C)(C(=O)F)[CH:2]([CH:1](C)C)[F:3] → CC(C)(C(=O)F)[CH:2]=[C:1](C)C.[FH:3] (loss of hydrogen fluoride): broken C1–H4, C2–F3; formed F3–H4; ΔE 54 ± 3 kJ/mol   Ea = 271 ± 3 kJ/mol

C[CH:1](C)[CH:2](F)[C:3](C)(C)C(F)=[O:4] → C[C:1](C)=[CH:2]F.C[C:3](C)=C(F)[OH:4] (fragmentation): broken C1–H5, C2–C3; formed O4–H5; ΔE 191 ± 3 kJ/mol   Ea = 290 ± 3 kJ/mol


F[C:1]1=C(Br)[O:2][CH2:3][CH2:4]CN1 → F[CH:1](NC[CH:4]=[CH2:3])C(Br)=[O:2] (rearrangement): broken O2–C3, C4–H5; formed C1–H5; ΔE -39 ± 3 kJ/mol   Ea = 208 ± 3 kJ/mol

FC1=[C:1](Br)OCC[CH2:2]N1 → FC1=[NH+][CH-:2]CCO[CH:1]1Br (hydrogen shift): broken C2–H3; formed C1–H3; ΔE 98 ± 3 kJ/mol   Ea = 232 ± 3 kJ/mol

FC1=[C:1](Br)OC[CH2:2][CH2:3][NH:4]1 → FC([CH:1](Br)OC[CH:2]=[CH2:3])=[NH:4] (rearrangement): broken C2–H5, C3–N4; formed C1–H5; ΔE 2 ± 3 kJ/mol   Ea = 243 ± 3 kJ/mol

BrC1=[C:2]([F:1])[NH:3]CCCO1 → BrC1=[C:2]=[N:3]CCCO1.[FH:1] (loss of hydrogen fluoride): broken F1–C2, N3–H4; formed F1–H4; ΔE 160 ± 3 kJ/mol   Ea = 288 ± 3 kJ/mol

FC1=C(Br)OC[CH2:1][CH2:2][NH:3]1 → F/C(=C(\Br)OC[CH:1]=[CH2:2])[NH2:3] (rearrangement): broken C1–H4, C2–N3; formed N3–H4; ΔE 51 ± 3 kJ/mol   Ea = 343 ± 3 kJ/mol

FC1=C(Br)OC[CH2:1][CH2:2][NH:3]1 → F/C(=C(\Br)OC[CH3:1])[N:3]=[CH2:2] (rearrangement): broken C1–C2, N3–H4; formed C1–H4; ΔE 54 ± 3 kJ/mol   Ea = 428 ± 3 kJ/mol


CC[O:1][C:2](C)(CN)[SH:3] → CC[OH:1].C[C:2](CN)=[S:3] (loss of ethanol): broken O1–C2, S3–H4; formed O1–H4; ΔE 71 ± 2 kJ/mol   Ea = 159 ± 2 kJ/mol

CCO[C:1](C)([SH:2])[CH2:3]N → CCO/[C:1](C)=[CH:3]\N.[SH2:2] (loss of hydrogen sulfide): broken C1–S2, C3–H4; formed S2–H4; ΔE 76 ± 2 kJ/mol   Ea = 227 ± 2 kJ/mol

CC[O:1][C:2](C)(S)[CH2:3]N → C/[C:2](S)=[CH:3]/N.CC[OH:1] (loss of ethanol): broken O1–C2, C3–H4; formed O1–H4; ΔE 53 ± 2 kJ/mol   Ea = 283 ± 2 kJ/mol

CC(S)(CN)[O:3][CH2:2][CH3:1] → CC(S)(CN)[OH:3].[CH2:1]=[CH2:2] (loss of ethylene): broken C1–H4, C2–O3; formed O3–H4; ΔE 65 ± 2 kJ/mol   Ea = 297 ± 2 kJ/mol

CC[O:1][C:2](S)(CN)[CH3:3] → CC[OH:1].NC[C:2](S)=[CH2:3] (loss of ethanol): broken O1–C2, C3–H4; formed O1–H4; ΔE 80 ± 2 kJ/mol   Ea = 303 ± 2 kJ/mol

CCO[C:1](CN)([CH3:2])[SH:3] → CCO[C:1](CN)=[S:3].[CH4:2] (loss of methane): broken C1–C2, S3–H4; formed C2–H4; ΔE 22 ± 2 kJ/mol   Ea = 316 ± 2 kJ/mol


CNCC[C:2]#[CH:1].ON1CCC1[OH:3] → CNCC/[CH:2]=[CH:1]/[O:3]C1CCN1O (addition): broken O3–H4; formed C1–O3, C2–H4; ΔE -106 ± 4 kJ/mol   Ea = 263 ± 4 kJ/mol

CNCC[C:2]#[CH:1].OC1N(O)C[CH2:3]1 → CNCC[C:2](=[CH2:1])[C@H:3]1CN(O)[C@H]1O (addition): broken C3–H4; formed C1–H4, C2–C3; ΔE -148 ± 4 kJ/mol   Ea = 359 ± 4 kJ/mol